Easiest reactions found, calculated (gas phase, no zero-point energy; relative to separate molecules; products apart, ions in contact; closed-shell steps only; machine-learned potential)

**NCC1=CC2=CC1CO2**
- C=[O+][c-]1ccc(CN)c1: activation energy 18 ± 2 kcal/mol, ΔE = -51 ± 2 kcal/mol  (ring opening)
- NCC1=CC(=O)[C@@H]2C[C@H]12: activation energy 18 ± 2 kcal/mol, ΔE = -101 ± 2 kcal/mol  ([1,3] shift of a group)
- NCC1=C[C-]2CC1C=[O+]2: activation energy 31 ± 2 kcal/mol, ΔE = -12 ± 2 kcal/mol  (hydrogen shift)
- N/C=C1\C=C2CC1CO2: activation energy 59 ± 2 kcal/mol, ΔE = -34 ± 2 kcal/mol  ([1,5] hydrogen shift)

**CC(O)CPO.CC1=CSSC1**
- CC(O)CP(O)C1(C)CSSC1: activation energy 42 ± 2 kcal/mol, ΔE = -26 ± 1 kcal/mol  (addition)
- CC(CPO)OC1(C)CSSC1: activation energy 56 ± 1 kcal/mol, ΔE = -12 ± 1 kcal/mol  (addition)
- C[C@@H](CPO)O[C@H]1SSC[C@@H]1C: activation energy 59 ± 1 kcal/mol, ΔE = -14 ± 1 kcal/mol  (addition)

**CCO/C(S)=C/OC**
- CCO.COC=C=S: activation energy 40 ± 1 kcal/mol, ΔE = +23 ± 1 kcal/mol  (loss of ethanol)
- C=C.COCC(=O)S: activation energy 41 ± 1 kcal/mol, ΔE = -1 ± 1 kcal/mol  (loss of ethylene)
- CCO/C(=C/O)SC: activation energy 49 ± 2 kcal/mol, ΔE = -15 ± 1 kcal/mol
- CCOC(=S)COC: activation energy 64 ± 1 kcal/mol, ΔE = -16 ± 1 kcal/mol

**CC(=C=CN)/N=N\ON**
- CC#CC=[NH2+].N#N.N[O-]: activation energy 13 ± 2 kcal/mol, ΔE = -29 ± 2 kcal/mol

**CC(=O)O[C@@]12C=CN[C@@H]1[C@H]2C**
- CC(=O)OC1=C[CH-][NH+]=CC1C: activation energy 12 ± 1 kcal/mol, ΔE = +7 ± 1 kcal/mol  (ring opening)
- C/C=C/C(=C\C=N)OC(C)=O: activation energy 55 ± 1 kcal/mol, ΔE = -3 ± 1 kcal/mol

**C1=NP1**
- [C-]#[N+]P: activation energy 32 ± 1 kcal/mol, ΔE = -11 ± 1 kcal/mol
- C1N=P1: activation energy 69 ± 2 kcal/mol, ΔE = +1 ± 1 kcal/mol  ([1,3] hydrogen shift)
- C1=PN1: activation energy 79 ± 2 kcal/mol, ΔE = +18 ± 1 kcal/mol  ([1,3] hydrogen shift)

**CCCB(O)O**
- C=CC.OBO: activation energy 66 ± 1 kcal/mol, ΔE = +33 ± 1 kcal/mol  (loss of propene)
- CCC.O=BO: activation energy 66 ± 1 kcal/mol, ΔE = +24 ± 1 kcal/mol
- O.OB1CCC1: activation energy 82 ± 1 kcal/mol, ΔE = +73 ± 1 kcal/mol  (loss of water)
- C.C=C.O=BO: activation energy 88 ± 1 kcal/mol, ΔE = +47 ± 1 kcal/mol
- C.C=CB(O)O: activation energy 97 ± 2 kcal/mol, ΔE = +20 ± 1 kcal/mol  (loss of methane)
- CC.OB1CO1: activation energy 102 ± 1 kcal/mol, ΔE = +56 ± 1 kcal/mol  (loss of ethane)
- CCC1OB1O.[H][H]: activation energy 107 ± 1 kcal/mol, ΔE = +66 ± 1 kcal/mol  (loss of hydrogen)
- OB1CCCO1.[H][H]: activation energy 115 ± 1 kcal/mol, ΔE = +30 ± 1 kcal/mol  (loss of hydrogen)

**C=C(N)OS.CCC1C=NO1**
- CC[C@@H]1ON[C@H]1CC(=N)OS: activation energy 26 ± 1 kcal/mol, ΔE = -26 ± 1 kcal/mol  (addition)

**COC/N=C(\N)C#CO**
- COCNC(N)=C=C=O: activation energy 29 ± 1 kcal/mol, ΔE = -28 ± 1 kcal/mol  ([1,5] hydrogen shift)
- C=NC(=N)C#CO.CO: activation energy 33 ± 1 kcal/mol, ΔE = +23 ± 1 kcal/mol  (loss of methanol)
- COC/N=C(\[NH3+])C#C[O-]: activation energy 46 ± 1 kcal/mol, ΔE = +9 ± 1 kcal/mol  ([1,5] hydrogen shift)
- COCN=C=C=C=O.N: activation energy 51 ± 1 kcal/mol, ΔE = -2 ± 1 kcal/mol  (loss of ammonia)
- COC/N=C(\N)C=C=O: activation energy 63 ± 1 kcal/mol, ΔE = -35 ± 1 kcal/mol

**FCCCOc1ccccc1**
- C=CCF.O=C1C=CC=CC1: activation energy 61 ± 1 kcal/mol, ΔE = +36 ± 1 kcal/mol
- C=CCOc1ccccc1.F: activation energy 66 ± 1 kcal/mol, ΔE = +15 ± 1 kcal/mol  (loss of hydrogen fluoride)
- C=CCF.Oc1ccccc1: activation energy 69 ± 1 kcal/mol, ΔE = +17 ± 1 kcal/mol
- O=C1C=CC=CC1CCCF: activation energy 82 ± 1 kcal/mol, ΔE = +10 ± 1 kcal/mol  (shift of a group)
- O=CCCF.c1ccccc1: activation energy 105 ± 1 kcal/mol, ΔE = +9 ± 1 kcal/mol
- FC[C@@H]1COC2=CCC=C[C@@H]21: activation energy 106 ± 1 kcal/mol, ΔE = +18 ± 1 kcal/mol

**C/C=C(\O)N=S.CSCC1CS1**
- CC/C(O)=N\S[C@@H]1S[C@H]1CSC: activation energy 38 ± 1 kcal/mol, ΔE = -38 ± 1 kcal/mol  (addition)
- CC/C(O)=N\SCSCC1CS1: activation energy 42 ± 2 kcal/mol, ΔE = -37 ± 1 kcal/mol  (addition)
- CC(C)/C(O)=N\SSCC1CS1: activation energy 48 ± 1 kcal/mol, ΔE = -46 ± 1 kcal/mol
- C1=[S+]C1.CSCC(C)/C(O)=N\[S-]: activation energy 92 ± 2 kcal/mol, ΔE = +33 ± 2 kcal/mol  (substitution at carbon)

**CC12CCNCN1CCN2**
- C=NCCC1(C)NCCN1: activation energy 62 ± 1 kcal/mol, ΔE = +14 ± 1 kcal/mol
- C/C1=N\CCNCNCC1: activation energy 68 ± 1 kcal/mol, ΔE = +21 ± 1 kcal/mol
- C.C1CN2CNCCC2=N1: activation energy 78 ± 1 kcal/mol, ΔE = +3 ± 1 kcal/mol  (loss of methane)
- C1CC2CN(CCN2)CN1: activation energy 114 ± 1 kcal/mol, ΔE = +11 ± 1 kcal/mol
- C=NCN1CCNC1(C)C: activation energy 118 ± 1 kcal/mol, ΔE = +18 ± 1 kcal/mol